[R]C1=CC(=O)NC1=O with phosphaethene (addition): calculated barriers for 7 substituents R (gas phase, no zero-point energy; relative to separate molecules; lowest routes found; ±0.8 kcal/mol)

R = allyl: C=CCC1=CC(=O)NC1=O.C=P → C=CCC1=CC(=O)N=C1OCP

barrier, reaction energy (kcal/mol)
- 2-thienyl  37.7  +6.7
- hydroxymethyl  38.1  +6.8
- ethyl  36.6  +5.8
- aminomethyl  37.1  +6.0
- H  36.7  +5.1
- methylthio  39.6  +5.9
- allyl  37.2  +6.3